[1,2] hydrogen shift, calculated (gas phase, electronic energies; closed-shell steps only; machine-learned potential, ±0.6 kcal/mol)

(reaction energy; kcal/mol)
- C[C@@H]1C[C@H]1N(C)C → [CH2-][NH+](C)C1CC1C: 61.6
- C[C@@H](O)[C@@H](C)C/C=N/O → C[C@@H](O)[C@@H](C)C/C=[NH+]/[O-]: 12.4
- COC1CNC=C1C → CO[C@@H]1CN[C][C@@H]1C: 29.1
- C=C=C1C=NOC1N → C=C=C1[C]NOC1N: 35.2
- C=COCC1=NCBO1 → C=COCC1=[O+][BH2-]C=N1: 28.2
- OC(F)CC1=CSC1 → O[C@@H](F)C[C@H]1C=[S+][CH-]1: 43.4